Reactions found by calculation (electronic energies, gas phase; reactants and products apart; closed-shell steps only)

reactant: N[PH:1][C@H]1N[C@H]1O.OC1CO[C:3]1=[NH:2]
product: N[P:1]([C@H]1N[C@H]1O)[NH:2][C@@H:3]1OC[C@H]1O
bonds: broken P1–H4; formed P1–N2, H4–C3
barrier: 50.9 ± 0.8 kcal/mol
reaction energy: -25.8 ± 0.8 kcal/mol

reactant: CC(O/C(CCl)=[N:1]/C)[SH:2]
product: CC(O/C(CCl)=[NH+:1]/C)[S-:2]
bonds: broken S2–H3; formed N1–H3
barrier: 14.6 ± 0.6 kcal/mol
reaction energy: 14.1 ± 0.6 kcal/mol

reactant: C/[N:1]=C(\CCl)[O:2][CH:3](S)[CH3:4]
product: C[NH:1]C(CCl)=[O:2].S[CH:3]=[CH2:4]
bonds: broken O2–C3, C4–H5; formed N1–H5
barrier: 48.1 ± 0.6 kcal/mol
reaction energy: 2.2 ± 0.6 kcal/mol

reactant: CC(S)O/C(=N/[CH3:1])[CH2:2][Cl:3]
product: CC(S)OC(N=[CH2:1])=[CH2:2].[ClH:3]
bonds: broken C1–H4, C2–Cl3; formed Cl3–H4
barrier: 61.6 ± 0.6 kcal/mol
reaction energy: 23.7 ± 0.6 kcal/mol

reactant: COC(C=[CH2:3])=[CH2:2].Cl[CH2:1]Br
product: CO/C(=C/[CH2:3][CH:1](Cl)Br)[CH3:2]
bonds: broken C1–H4; formed C1–C3, H4–C2
barrier: 49.3 ± 0.6 kcal/mol
reaction energy: -25.9 ± 0.6 kcal/mol

reactant: COC(C=[CH2:3])=[CH2:2].Cl[CH2:1]Br
product: CO/C(=C/[CH3:3])[CH2:2][CH:1](Cl)Br
bonds: broken C1–H4; formed C1–C2, H4–C3
barrier: 53.8 ± 2.1 kcal/mol
reaction energy: -24.9 ± 0.6 kcal/mol

reactant: COC(C=[CH2:4])=[CH2:3].Cl[CH2:1][Br:2]
product: CO/C(=C/[CH2:4][Br:2])[CH2:3][CH2:1]Cl
bonds: broken C1–Br2; formed C1–C3, Br2–C4
barrier: 60.9 ± 0.7 kcal/mol
reaction energy: -27.9 ± 0.6 kcal/mol

reactant: Br[CH2:1][Cl:2].COC(C=[CH2:4])=[CH2:3]
product: CO/C(=C/[CH2:4][Cl:2])[CH2:3][CH2:1]Br
bonds: broken C1–Cl2; formed C1–C3, Cl2–C4
barrier: 67.5 ± 0.6 kcal/mol
reaction energy: -27.2 ± 0.6 kcal/mol

reactant: C1=C[CH2:3][N:2]([OH:1])CC1
product: C1=C[CH:3]=[N:2]CC1.[OH2:1]
bonds: broken O1–N2, C3–H4; formed O1–H4
barrier: 57.7 ± 0.6 kcal/mol
reaction energy: -24.6 ± 0.5 kcal/mol

reactant: O[N:1]1[CH2:2]C=[CH:3]C[CH2:4]1
product: O/[N:1]=[CH:4]/C[CH2:3]C=[CH2:2]
bonds: broken N1–C2, C4–H5; formed C3–H5
barrier: 72.8 ± 0.5 kcal/mol
reaction energy: 5.3 ± 0.5 kcal/mol

reactant: C1C[CH:3]=[CH:2]CN1[OH:1]
product: C1C[CH:3]2[O:1]N1C[CH2:2]2
bonds: broken O1–H4; formed O1–C3, C2–H4
barrier: 73.0 ± 0.5 kcal/mol
reaction energy: -5.3 ± 0.5 kcal/mol

reactant: C1=CC[CH2:3][N:2]([OH:1])C1
product: C1=CC[CH:3]=[N:2]C1.[OH2:1]
bonds: broken O1–N2, C3–H4; formed O1–H4
barrier: 75.5 ± 0.5 kcal/mol
reaction energy: -23.9 ± 0.5 kcal/mol

reactant: C1=CC[CH2:3][N:2]([OH:1])C1
product: C(=C/C[CH3:3])/C[N:2]=[O:1]
bonds: broken O1–H4, N2–C3; formed C3–H4
barrier: 108.5 ± 0.5 kcal/mol
reaction energy: 20.8 ± 0.5 kcal/mol